Isomers, calculated energies in kJ/mol (gas phase, electronic energies; best shapes found)

BS/C(Cl)=C(\CC)CN < BS[C@@H](Cl)[C@]1(CC)CN1 < [BH3-]/[S+]=C(Cl)\C(=C\C)CN
0, 46 ± 3, 129 ± 3

---

CSC(CC=N)B(C)O < C[BH-]1[S+](C)C1(O)CC=N < C[SH+][BH-](C)/C(O)=C/C=N
0, 183 ± 3, 216 ± 3

---

CC(C)(C)NC(=O)Nc1ccco1 < CC(C)(C)NC(=O)/N=C1/CC=CO1 < CC(C)(C)N/C(O)=N\c1ccco1
0, 39 ± 4, 52 ± 4

---

C[SiH2]OSC < CS(=O)C[SiH3] < [CH2-][S+](C)O[SiH3] < C[S+](O)[CH-][SiH3] < [CH2-][S+](O)C[SiH3]
0, 158 ± 2, 179 ± 2, 247 ± 2, 276 ± 2

---

CC#CNC(=O)N[N+](=O)[O-] < CC#CNC(=O)/N=[N+](\[O-])O < CC#CNC(=N)O[N+](=O)[O-] < CC1=C=[NH+]C(=O)NN([O-])O1
0, 37 ± 3, 113 ± 3, 175 ± 9

---

CCC(=O)CC(F)OC < CC/C(O)=C/C(F)OC < CC/C(O)=C\C(F)OC
0, 31 ± 3, 47 ± 3

---

C#CCC(=C=O)C(C)O < C=C1C=C(C(C)O)[C]O1 < CC(O)C#COC1=CC1
0, 62 ± 2, 267 ± 2

---

CCC[C@@]1(CO)CCC[C@H]1O < CCC[C@]1(C)COCC[C@H]1O < CCC[C@]1(C)CO[C@@H](C)[C@H]1O < C=C[C@@H](O)[C@@](C)(CO)CCC
0, 6 ± 2, 12 ± 2, 69 ± 2

---

CONC(=O)NC#N < CONC(=O)N=C=N < CON/C(O)=N\C#N < CO/N=C(/O)NC#N
0, 18 ± 2, 23 ± 2, 31 ± 2

---

CONC(=O)NC(C)(C)C < CONC(=N)OC(C)(C)C < CON/C(O)=N\C(C)(C)C < CO/N=C(\[O-])[NH2+]C(C)(C)C
0, 63 ± 3, 77 ± 3, 102 ± 3